[1,5] shift of a group, calculated barrier and reaction energy (electronic energies, gas phase; closed-shell steps only; machine-learned potential)

barrier, reaction energy in kJ/mol
C/C=C/C(=C=NC)CC → CC/C(C#N)=C/C(C)C: 186 ± 9, -142 ± 3
CCC1C=CC=N1 → CCn1cccc1: 209 ± 2, -43 ± 2
C[SiH2]C1=C[C@@](C)(O)[C@@H](O)C=C1 → C[SiH2]C1=C[C@H](O)[C@H](O)C(C)=C1: 223 ± 3, 3 ± 3
CC1N=CC(F)=C1Cl → Cn1cc(F)c(Cl)c1: 228 ± 2, -16 ± 2
C[SiH2]C1=C[C@@](C)(O)[C@@H](O)C=C1 → C[SiH2]C1=C[C@@H](C)[C@H](O)C(O)=C1: 244 ± 3, -9 ± 3
CC1=C=NC=C1Br → CC1(Br)C#CN=C1: 339 ± 9, 135 ± 9